Calculated reaction energies (electronic energies, gas phase; products apart; from a machine-learned potential, ±0.8 kcal/mol)

Start: C=N[C@](C)(CC=O)[C@@H](C)CC
* C/C=C/C.C/N=C(\C)CC=O, ΔE 18 kcal/mol
* C=C=O.CCC(C)/C(C)=N/C, ΔE 16 kcal/mol  (loss of ketene)
* C=N[C@]1(C)C[C@H](O)[C@H](C)[C@@H]1C, ΔE -6 kcal/mol
* CCC(C)C(C)(C)/N=C\C=O, ΔE 4 kcal/mol
* C.C=N/C(CC=O)=C(\C)CC, ΔE 17 kcal/mol  (loss of methane)